Computed activation energies (electronic energies, gas phase; relative to separate molecules; from a machine-learned potential, ±0.6 kcal/mol)

O=[C:1]([OH:2])[BH:3]C1C=NNC1>>C1=NNCC1[BH:3][OH:2].[O+]#[C-:1]
broken C1–O2, C1–B3; formed O2–B3
activation energy 8.8 kcal/mol

O=C(O)[BH:1][CH:2]1CN[N:4]=[CH:3]1>>O=C(O)[BH:1][C:3]1=[CH:2]CN[NH:4]1
broken B1–C2, C3–H5; formed B1–C3, N4–H5
activation energy 74.5 kcal/mol

Cl[C:2]1=[CH:1]CC1.c1n[cH:4][nH][cH:3]1>>Cl[C@:2]12CC[C@H:1]1[C@H:4]1N=C[C@@H:3]2N1
formed C1–C4, C2–C3
activation energy 27.1 kcal/mol

ClC1=[CH:1]C[CH2:2]1.c1n[cH:4][cH:3][nH]1>>ClC1=[CH:2]C[C@H:1]1[C@H:3]1NC=N[CH2:4]1
broken C2–H5; formed C1–C3, H5–C4
activation energy 43.6 kcal/mol

Cl[C:2]1=[CH:1]CC1.c1n[cH:3]c[nH:4]1>>Cl[C:2]1([CH:3]2C=[N:4]C=N2)CC[CH2:1]1
broken N4–H5; formed C1–H5, C2–C3
activation energy 48.4 kcal/mol

Cl[C:2]1=[CH:1]CC1.c1n[cH:3]c[nH:4]1>>Cl[C@@H:2]1CC[C@H:1]1[C@H:3]1C=[N:4]C=N1
broken N4–H5; formed C1–C3, C2–H5
activation energy 49.6 kcal/mol

Cl[C:1]1=C[CH2:2]C1.c1c[n:3][cH:4][nH]1>>Cl[C:1]1([CH:4]2NC=C[NH:3]2)C=[CH:2]C1
broken C2–H5; formed C1–C4, H5–N3
activation energy 50.1 kcal/mol

C1=C([SiH3:1])CC1.F[B:2](F)[F:3]>>C1=C([SiH2:1][F:3])CC1.F[BH:2]F
broken Si1–H4, B2–F3; formed Si1–F3, H4–B2
activation energy 22.8 kcal/mol

F[B:2](F)[F:3].[SiH3]C1=[CH:1]CC1>>F[B:2](F)[C:1]1=C([SiH3])CC1.[FH:3]
broken C1–H4, B2–F3; formed C1–B2, H4–F3
activation energy 52.1 kcal/mol

F[B:2](F)[F:3].[SiH3]C1=C[CH2:1]C1>>F[B:2](F)[CH:1]1C=C([SiH3])C1.[FH:3]
broken C1–H4, B2–F3; formed C1–B2, H4–F3
activation energy 59.5 kcal/mol

Br[C:2]1=[CH:1]CC1.[N+](=[NH:3])=[N-:4]>>Br[C@@:2]12CC[C@@H:1]1[N:4]=N[NH:3]2
formed C1–N4, C2–N3
activation energy 21.9 kcal/mol

Br[C:2]1=[CH:1]CC1.[N+](=[NH:3])=[N-:4]>>Br[C@:2]12CC[C@H:1]1[NH:3]N=[N:4]2
formed C1–N3, C2–N4
activation energy 21.9 kcal/mol

Br[C:2]1=[CH:1]CC1.[N+](=[NH:3])=[N-:4]>>Br[C:2]1([N:4]=[N+]=[N-:3])CC[CH2:1]1
broken N3–H5; formed C1–H5, C2–N4
activation energy 26.9 kcal/mol

Br[C:2]1=[CH:1]CC1.[N+](=[NH:3])=[N-:4]>>Br[C@H:2]1CC[C@@H:1]1[N:4]=[N+]=[N-:3]
broken N3–H5; formed C1–N4, C2–H5
activation energy 27.0 kcal/mol

Br[C:2]1=[CH:1]CC1.[N-]=[N+:4]=[NH:3]>>Br[C@@:2]12CC[C@@H:1]1[NH:3]2.N#[N:4]
broken N3–N4; formed C1–N3, C2–N3
activation energy 34.0 kcal/mol

BrC1=[CH:1]C[CH2:2]1.N=[N+:3]=[N-:4]>>N=[N+:3]([CH:1]1C[CH:2]=C1Br)[NH-:4]
broken C2–H5; formed C1–N3, H5–N4
activation energy 50.7 kcal/mol